Isomers, calculated energies in kJ/mol (electronic energies, gas phase; best shapes found; from a machine-learned potential)

CC#C/C(=C/CC)PN  0
C/C=C1\C(=C\CC)P1N  7 ± 3
CCCC1=C=C(C)NP1  68 ± 3
C=CC1=C(PN)C1CC  69 ± 3
CC#CC(CCC)=[PH]=N  96 ± 3

CN/C(C)=C(\O)C(C)=O  0
C=C(NC)/C(O)=C(/C)O  73 ± 3
[CH2-]/[NH+]=C(C)\C(O)=C(\C)O  203 ± 3

O=C(CS)CCCl  0
OCC/C(Cl)=C/S  58 ± 2
SCC1(Cl)CCO1  78 ± 2
SC1(CCl)CCO1  90 ± 2

C=C(C=C=O)/C=C/C  0
C=C1C(=C=O)C1CC  116 ± 1
C=C(C#CO)/C=C/C  126 ± 1